[1,4] hydrogen shift, calculated (gas phase, electronic energies; closed-shell steps only)

reaction energy, barrier in kcal/mol
C=NC1(C)[BH2-][SH+]C1CN>>C=[NH+][C@@]1(C)[BH2-]S[C@H]1CN  -4 ± 1  9 ± 1
C=C=CSCC(=O)Cl>>C=C/C=[S+]\C=C(/[O-])Cl  4 ± 1  36 ± 1
CCN=C=C(CF)OCC>>C/C=[O+]/[C-](/C=N\CC)CF  28 ± 1  43 ± 1
COC(CCl)=C1CC1>>C=[O+][C-](CCl)C1CC1  34 ± 1  53 ± 1
C=C1N=CCN1S>>C=C1[N-]CC[N+]1=S  29 ± 2  54 ± 2
N/C=C/C=C/N>>N[C]/C=C\CN  38 ± 1  57 ± 1
C/C=C/C=C/N>>CC/C=C\[C]N  34 ± 1  58 ± 1
CCC(C)O/C=C\F>>CC/C(C)=[O+]/[CH-]CF  40 ± 1  66 ± 1
C=C1N=CCN1S>>C=C1[NH+]=CCN1[S-]  37 ± 2  68 ± 2
CCO/C=C\F>>C/C=[O+]/[CH-]CF  43 ± 1  83 ± 2
C=C1SCC1CC>>CCC1[CH-][S+]=C1C  43 ± 1  83 ± 1
CC1NP(C)C=C1C(=O)O>>C[C@@H]1N=P(C)=C[C@@H]1C(=O)O  40 ± 1  89 ± 1